Lowest calculated barriers found (electronic energies, gas phase; reactants and products apart; closed-shell steps only; machine-learned potential)

C#CC.C=N/C(P)=C/O

| product | barrier (kcal/mol) | reaction energy (kcal/mol) | kind |
|---|---|---|---|
| CC1=CC(O)C(P)=NC1 | 23.5 ± 0.6 | -58.5 ± 0.6 | [4+2] cycloaddition |
| C=NC(P)(C=O)/C=C/C | 28.9 ± 0.6 | -39.1 ± 0.6 | addition |

---

CC1=CC1C(=O)O

| product | barrier (kcal/mol) | reaction energy (kcal/mol) | kind |
|---|---|---|---|
| CC1=CC1.O=C=O | 41.1 ± 0.3 | 0.3 ± 0.3 | loss of carbon dioxide |
| C=C=CC=C(O)O | 44.5 ± 0.3 | 6.7 ± 0.3 |  |
| C/C=C/C1OC1=O | 46.0 ± 0.3 | 0.4 ± 0.3 |  |
| CC1=CC1=C(O)O | 82.3 ± 0.3 | 40.9 ± 0.3 | [1,3] hydrogen shift |

---

N#CC1C=C1Cc1ccccc1

| product | barrier (kcal/mol) | reaction energy (kcal/mol) | kind |
|---|---|---|---|
| N#CC1C=C1/C=C1/C=CC=CC1 | 93.2 ± 0.8 | 24.1 ± 0.8 | hydrogen shift |

---

CC(C)CSCc1ccc(Cl)cc1

| product | barrier (kcal/mol) | reaction energy (kcal/mol) | kind |
|---|---|---|---|
| C=C1C=CC(Cl)=CC1.CC(C)C=S | 60.2 ± 0.9 | 53.4 ± 0.9 |  |